Computed reactions and barriers (gas phase, no zero-point energy; reactants and products apart; closed-shell steps only; machine-learned potential)

C1CC1CC(=[O:1])[O:2][OH:3].[SH2:4]>>C1CC1CC([OH:1])=[O:2].[O:3]=[SH2:4]
broken O2–O3, O3–H5; formed O1–H5, O3–S4
energy change -27.6 ± 0.6 kcal/mol   activation energy 23.1 ± 0.6 kcal/mol

OO[C:1](CC1CC1)=[O:2].[SH2:3]>>OO[C:1](CC1CC1)([OH:2])[SH:3]
broken S3–H4; formed C1–S3, O2–H4
energy change 5.1 ± 0.6 kcal/mol   activation energy 41.5 ± 0.6 kcal/mol

* * *

C[C@H]1N[CH2:1][NH:2][O:3][C@@H]1CN>>C[C@@H](N[CH:1]=[NH:2])[C@@H](CN)[OH:3]
broken C1–H4, N2–O3; formed O3–H4
energy change -39.6 ± 0.6 kcal/mol   activation energy 62.0 ± 2.1 kcal/mol

C[C@@H]1[C@@H](CN)O[NH:3][CH2:2][NH:1]1>>C[C@H]([C@@H](CN)O[NH2:3])[N:1]=[CH2:2]
broken N1–H4, C2–N3; formed N3–H4
energy change 16.5 ± 0.6 kcal/mol   activation energy 66.1 ± 0.6 kcal/mol

C[C@H]1NCN[O:1][C@@H:2]1[CH2:3]N>>CC(NCN[OH:1])/[CH:2]=[CH:3]/N
broken O1–C2, C3–H4; formed O1–H4
energy change 12.0 ± 0.6 kcal/mol   activation energy 71.0 ± 0.6 kcal/mol

C[C@H]1NC[NH:1][O:2][C@@H:3]1CN>>C[C@H]1NC[NH:1][C@@:3]1(CN)[OH:2]
broken N1–O2, C3–H4; formed N1–C3, O2–H4
energy change -39.8 ± 0.6 kcal/mol   activation energy 89.2 ± 2.1 kcal/mol

* * *

C[NH:1][C@H:2](C)[C@@H:3](C)/N=[CH:4]/[SiH3]>>C/[CH:3]=N/[CH2:4][SiH3].C/[N:1]=[CH:2]/C
broken N1–H5, C2–C3; formed C4–H5
energy change 16.3 ± 0.6 kcal/mol   activation energy 45.5 ± 0.6 kcal/mol

CN[C@H](C)[C@@H](C)/[N:1]=C/[SiH3:2]>>CN[C@H](C)[C@@H](C)[NH:1]C=[SiH2:2]
broken Si2–H3; formed N1–H3
energy change 18.9 ± 0.6 kcal/mol   activation energy 54.5 ± 0.7 kcal/mol

CN[C@H:1]([CH3:2])[C@@H:3](C)/N=[CH:4]/[SiH3]>>C/[CH:3]=N\[CH2:4][SiH3].CN[CH:1]=[CH2:2]
broken C1–C3, C2–H5; formed C4–H5
energy change 20.2 ± 0.6 kcal/mol   activation energy 55.1 ± 0.7 kcal/mol

CN[C@@H]([C@@H](C)/[N:2]=[CH:3]/[SiH3])[CH3:1]>>CN[C@H]1[C@@H](C)[NH:2][C@H:3]([SiH3])[CH2:1]1
broken C1–H4; formed C1–C3, N2–H4
energy change -9.9 ± 0.6 kcal/mol   activation energy 99.1 ± 0.6 kcal/mol